[1,5] hydrogen shift, calculated (electronic energies, gas phase; closed-shell steps only; from a machine-learned potential)

reaction energy, barrier in kcal/mol
- O/C=C(/CS)N=S → O=C/C(CS)=N\S: -10 ± 2, 3 ± 2
- C=C(O)/C(CN)=C(/C)O → CC(=O)/C(CN)=C(\C)O: -15 ± 1, 18 ± 1
- C=C(C)/C=C(\O)C(=C)O → C=C(O)C(=O)C=C(C)C: -15 ± 1, 23 ± 1
- O=C(N=C=S)C1=NC=CC1 → O=C(N=C=S)C1C=CC=N1: +4 ± 1, 28 ± 1
- COC1=C(O)CC=N1 → COC1=NC=CC1O: -3 ± 1, 32 ± 1
- C=C=C(N=C)OC → C#C/C(=N\C)OC: -9 ± 1, 33 ± 1
- CC1=C(C)C(C)N=C1 → Cc1c[nH]c(C)c1C: -12 ± 1, 35 ± 1
- C=C(C)C(=C=O)/C(C)=C(\C)O → C=C(O)/C(C)=C(\C=O)C(=C)C: +5 ± 1, 41 ± 1
- C=C(F)B(CS)SO → C/C(F)=[B-](\CS)[S+]=O: +26 ± 2, 45 ± 1
- C#CC1=C2CCOC(C2)O1 → C=C=C1OC2CC1=CCO2: +2 ± 1, 56 ± 1
- CC1(C)C[C@@](Br)(N=O)O[C@@H]1N → CC1(C)CC(Br)([N-]O)OC1=[NH2+]: +44 ± 2, 58 ± 2
- C#CC1=C(O)C=C2CC21 → C#C[C@@H]1C(O)=CC2=C[C@H]21: +21 ± 1, 65 ± 1
- C/C=C(F)/C=C(/C)N → C=C(N)/C=C(\F)CC: +4 ± 1, 82 ± 1
- O=C(Cl)C1=C(Cl)CC1 → O/C(Cl)=C1\CC=C1Cl: +21 ± 1, 83 ± 1
- N=C/C(Br)=N/C1CO1 → N/C=C(Br)/N=C1\CO1: +2 ± 1, 88 ± 1